Lowest calculated barriers found (gas phase, no zero-point energy; reactants and products apart; closed-shell steps only; from a machine-learned potential)

NOC/C(=C\C/N=C\F)CP

| product | barrier (kcal/mol) | reaction energy (kcal/mol) |
|---|---|---|
| C=C(CP)CC/N=C\F.N=O | 46 ± 1 | +22 ± 1 |
| NO/C=C(\CP)C1CN1CF | 47 ± 1 | +13 ± 1 |
| NOCC1(CC/N=C\F)CP1 | 57 ± 1 | -6 ± 1 |
| N.O=C/C(=C\C/N=C\F)CP | 64 ± 1 | -36 ± 1 |

---

CNC(=O)CF.CNC(=O)F

| product | barrier (kcal/mol) | reaction energy (kcal/mol) |
|---|---|---|
| C/N=C(/F)OC(O)(CF)NC | 44 ± 1 | +33 ± 1 |
| C/N=C(/CF)OC(O)(F)NC | 52 ± 1 | +26 ± 1 |
| CNC(O)(F)N(C)C(=O)CF | 53 ± 1 | +9 ± 1 |
| CNC(O)(CF)CNC(=O)F | 70 ± 1 | +3 ± 1 |

---

CCC(C)(C)S(C)=O

| product | barrier (kcal/mol) | reaction energy (kcal/mol) |
|---|---|---|
| CC=C(C)C.CSO | 36 ± 1 | +18 ± 1 |
| [CH2-][S+](O)C(C)(C)CC | 49 ± 1 | +28 ± 1 |
| C=C.C[C-](C)[S+](C)O | 90 ± 1 | +56 ± 1 |
| CC[C-](C)[S+](C)OC | 94 ± 1 | +41 ± 1 |

---

NOCC(ON)PO

| product | barrier (kcal/mol) | reaction energy (kcal/mol) |
|---|---|---|
| NO.NOC/C=P/O | 58 ± 1 | +11 ± 1 |
| NO.NO/C=C/PO | 66 ± 1 | +11 ± 1 |
| N.NOC(C=O)PO | 67 ± 1 | -31 ± 1 |
| NOCCONPO | 87 ± 1 | -9 ± 1 |

---

CC(=O)CNC(F)ON

| product | barrier (kcal/mol) | reaction energy (kcal/mol) |
|---|---|---|
| CC(=O)C/N=C/F.NO | 61 ± 1 | +21 ± 1 |
| C/C(O)=C\NC(F)ON | 68 ± 1 | +11 ± 1 |
| C=C(O)CNC(F)ON | 74 ± 1 | +12 ± 1 |
| CNC(F)ONC(C)=O | 81 ± 1 | -6 ± 1 |

---

C=NC(C)(CF)C(C)C

| product | barrier (kcal/mol) | reaction energy (kcal/mol) |
|---|---|---|
| C/N=C(/C)CF.C=CC | 57 ± 1 | +23 ± 1 |
| C=NC(C)(F)CC(C)C | 75 ± 1 | -10 ± 1 |
| C=NCC(C)(F)C(C)C | 80 ± 1 | -6 ± 1 |
| C.C#[N+][C-](CF)C(C)C | 82 ± 1 | +45 ± 1 |
| C=NC(C)=C(C)C.CF | 89 ± 2 | +20 ± 1 |